Calculated reactions, lowest barriers found (gas phase, no zero-point energy; products apart; closed-shell steps only; machine-learned potential)

**CCCC(O)CCO**

| product | barrier (kcal/mol) | reaction energy (kcal/mol) | kind |
|---|---|---|---|
| CC/C=C/CCO.O | 67.4 ± 0.3 | 15.4 ± 0.3 | loss of water |
| CCCC=O.CCO | 93.1 ± 0.3 | 15.2 ± 0.3 | loss of ethanol |
| C=C.CC(O)CCO | 95.4 ± 2.0 | 25.7 ± 0.3 | loss of ethylene |
| CC/C=C/O.CCO | 116.8 ± 0.4 | 23.8 ± 0.3 | loss of ethanol |

---

**C#CCC/C(O)=[O+]/C**

| product | barrier (kcal/mol) | reaction energy (kcal/mol) | kind |
|---|---|---|---|
| C=C1CC/C(=[O+]/C)O1 | 23.3 ± 0.3 | -21.8 ± 0.3 |  |
| C=C1CC1/C(O)=[O+]/C | 67.4 ± 0.4 | 4.7 ± 0.3 |  |
| C/[O+]=C1/CC/C1=C/O | 78.3 ± 0.4 | 0.5 ± 0.3 |  |
| C/[O+]=C1\C=C(O)CC1 | 87.7 ± 0.4 | -37.1 ± 0.3 |  |

---

**CO[C@H]1[C@@H]2[C@@H](C)O[C@@]21O**

| product | barrier (kcal/mol) | reaction energy (kcal/mol) | kind |
|---|---|---|---|
| C/C=C/C(OC)C(=O)O | 20.5 ± 0.4 | -50.0 ± 0.4 |  |
| CO[C@@H]1C(=O)[C@H]1[C@@H](C)O | 50.1 ± 0.4 | -4.5 ± 0.4 |  |
| CO[C@H]1C[C@@H](C)OC1=O | 60.9 ± 0.4 | -59.6 ± 0.4 |  |
| CC=O.COC1C=C1O | 68.0 ± 0.4 | 24.0 ± 0.4 | retro-[2+2] cycloaddition |